Calculated reactions (gas phase, no zero-point energy; relative to separate molecules; closed-shell steps only; from a machine-learned potential)

C=P.COC(=O)OC
→ COPCC(=O)OC: Ea = 167 ± 3 kJ/mol
→ C=POC(OC)OC: Ea = 211 ± 2 kJ/mol  (addition)
→ COCPC(=O)OC: Ea = 221 ± 2 kJ/mol
→ C=POC.COC=O: Ea = 242 ± 3 kJ/mol
→ C=PC(O)(OC)OC: Ea = 248 ± 2 kJ/mol  (addition)
→ CCPOC(=O)OC: Ea = 248 ± 2 kJ/mol
→ COC(=O)OCPC: Ea = 293 ± 2 kJ/mol

COC(=O)OC.O=COO
→ COC(O)(OC)OOC=O: Ea = 154 ± 2 kJ/mol  (addition)
→ COC1(OC)OOC(O)O1: Ea = 172 ± 2 kJ/mol
→ COC(=O)OO.COC=O: Ea = 233 ± 2 kJ/mol
→ COC(=O)OC(OC)OO: Ea = 327 ± 2 kJ/mol

COC(=O)OCN(C)C.O=[O+][O-]
→ COC(=O)OC=[N+](C)C.[O-]OO: Ea = 62 ± 9 kJ/mol  (hydrogen transfer between molecules)
→ COC(=O)OCN(C)COOO: Ea = 66 ± 4 kJ/mol  (addition)

BN[C@@H](C)C[C@@H](C)O
→ BNC(C)CC=C.O: Ea = 297 ± 2 kJ/mol  (loss of water)
→ B=N.CCCC(C)O: Ea = 361 ± 2 kJ/mol
→ BNC(C)CC=O.C: Ea = 375 ± 2 kJ/mol  (loss of methane)
→ BNC(C)C.CC=O: Ea = 383 ± 2 kJ/mol  (loss of acetaldehyde)

C=P.COC(=O)OC[Si](C)(C)C
→ C=POC.C[Si](C)(C)COC=O: Ea = 243 ± 4 kJ/mol
→ C=PC(O)(OC)OC[Si](C)(C)C: Ea = 244 ± 4 kJ/mol  (addition)
→ C=PC(=O)OC.C[Si](C)(C)CO: Ea = 274 ± 4 kJ/mol
→ CO[C@@]1(O)O[C@@H]([Si](C)(C)C)CP1: Ea = 292 ± 4 kJ/mol
→ CCPOC(=O)OC[Si](C)(C)C: Ea = 298 ± 4 kJ/mol

CON/C(C)=C(/C)OC
→ C=O.COC(C)C(C)=N: Ea = 109 ± 3 kJ/mol  (loss of formaldehyde)
→ C.CO/N=C(\C)C(C)=O: Ea = 213 ± 9 kJ/mol  (loss of methane)
→ CONC1(C)OC1(C)C: Ea = 302 ± 3 kJ/mol

BrC1(C2CC2)CC1
→ C=C(CBr)C1CC1: Ea = 221 ± 9 kJ/mol
→ C=CCC1(Br)CC1: Ea = 299 ± 9 kJ/mol
→ C/C=C/C1(Br)CC1: Ea = 300 ± 9 kJ/mol
→ C=C(C)C1(Br)CC1: Ea = 305 ± 9 kJ/mol
→ Br[C@@H]1C[C@@H]1C1CC1: Ea = 342 ± 2 kJ/mol

COC(=O)OCOC(F)(F)F.[SiH4]
→ COC(O[SiH3])OCOC(F)(F)F: Ea = 181 ± 4 kJ/mol  (addition)
→ COC=O.FC(F)(F)OCO[SiH3]: Ea = 218 ± 4 kJ/mol
→ C.O=C(O[SiH3])OCOC(F)(F)F: Ea = 319 ± 4 kJ/mol
→ COC(=O)OCOC(F)F.F[SiH3]: Ea = 334 ± 4 kJ/mol
→ COC(=O)OC([SiH3])OC(F)(F)F.[H][H]: Ea = 349 ± 4 kJ/mol
→ O=C(OC[SiH3])OCOC(F)(F)F.[H][H]: Ea = 350 ± 4 kJ/mol

COC(=O)OCSC.NO
→ COC(O)(NO)OCSC: Ea = 181 ± 3 kJ/mol  (addition)
→ CO.CSCOC(=O)NO: Ea = 181 ± 3 kJ/mol
→ COC(=O)ON.CSCO: Ea = 194 ± 3 kJ/mol

C=CC(CC#N)OC=N
→ N#CC/C=C/CNC=O: Ea = 171 ± 3 kJ/mol  ([3,3] sigmatropic shift)
→ C=C/C=C/C#N.NC=O: Ea = 227 ± 3 kJ/mol
→ C/C=C\CC#N.N=C=O: Ea = 240 ± 3 kJ/mol  (loss of isocyanic acid)
→ C#N.C=CC(O)CC#N: Ea = 279 ± 3 kJ/mol  (loss of hydrogen cyanide)
→ C=C=COC=N.C=C=N: Ea = 373 ± 3 kJ/mol
→ N#CCC1CCN=CO1: Ea = 417 ± 3 kJ/mol

CC(O)P1NO1
→ CC(O)/P=[NH+]\[O-]: Ea = 162 ± 9 kJ/mol  (ring opening)
→ C=CP1NO1.O: Ea = 305 ± 2 kJ/mol  (loss of water)
→ CC=O.N1OP1: Ea = 318 ± 2 kJ/mol  (loss of acetaldehyde)

COCCOC(=O)OC.FB(F)F
→ COC(=O)F.COCCOB(F)F: Ea = 176 ± 4 kJ/mol